Loss of carbon monoxide, calculated (gas phase, electronic energies; products apart; closed-shell steps only; ±0.6 kcal/mol)

(barrier, reaction energy; kcal/mol)
CN(N)CN(C)CNC=O>>CN(N)CN(C)CN.[C-]#[O+]  85  +15
CC(C)(C)C(=N)C(=O)Br>>CC(C)(C)C(=N)Br.[C-]#[O+]  43  +3
O=CC1=C(Cl)C1>>ClC1=CC1.[C-]#[O+]  83  +2
C[Si](C)(C=N)C(=O)O>>C[Si](C)(O)C=N.[C-]#[O+]  35  -18